Computed barriers for different R in [R]NC(=S)NCF ([1,3] hydrogen shift) (gas phase, electronic energies; closed-shell steps only; lowest routes found; from a machine-learned potential)

R = 2-oxopropyl: CC(=O)CNC(=S)NCF → CC(=O)C/N=C(\[S-])[NH2+]CF

barrier, reaction energy (kcal/mol)
R = 4-chlorophenyl, 45.9 ± 0.9, 27.3 ± 0.9
R = 2-oxopropyl, 49.4 ± 0.7, 30.4 ± 0.7
R = H, 52.3 ± 0.4, 31.7 ± 0.4
R = formyl, 59.7 ± 0.6, 34.8 ± 0.6
R = acetyl, 60.1 ± 0.6, 41.5 ± 0.6